Isomers by computed energy, kcal/mol (electronic energies, gas phase; best shapes found; ±0.7 kcal/mol)

isomer,energy
C=C1CNCCCN1C(C)C,0.0
C=NCC(=C)N(CC)C(C)C,13.9
CCN(C(C)C)C12CCN1C2,29.4

---

isomer,energy
C=C[C@@H]1OC(=S)O[C@H]1F,0.0
C=C1CC(F)OC(=S)O1,2.0
C=C(/C=C/F)OC(=O)S,4.9
C=C=CC(F)OC(=O)S,12.7
C=C=CC(F)OC(O)=S,18.9

---

isomer,energy
O=C/C(Cl)=C1\C=CCC1,0.0
O=C=C(Cl)C1=CCCC1,11.4
O=C1C(Cl)=C2CCCC12,16.7

---

isomer,energy
N#CC1=NN=CC=C(S)C1F,0.0
N#CC1=C(F)C(S)=CCN=N1,4.8
N#CC1N=NC=CC(S)=C1F,6.3
N#CC1=NN2CC2C(S)=C1F,17.9
N#CC1=NN2C[C@@H]3[C@@]1(F)[C@@]32S,36.0
FC1=C(S)C2CN=NC1=C=N2,78.5

---

isomer,energy
C[C@@H]1CC(N)=C[C@H]1C#CF,0.0
CC(C)C1C(=C=N)/C1=C/F,18.2
CC(C)C(C#CN)C#CF,37.0
CC(C)/C(C#CF)=C/[C]N,46.8

---

isomer,energy
CC1=CCSC(C)(C#N)O1,0.0
C=C1C=NC(C(C)=O)CS1,1.9
C=C1O[C@@]2(C)C=N[C@@H]1CS2,4.8
C=C1C=NC(CS)C(=C)O1,21.0
C=C1OC(C)=CNC1C=S,25.4
C=C1OC(C)=C=NC1CS,63.1